Computed barriers for different R in [R]C(Cl)CCC[O-] ([1,3] hydrogen shift) (gas phase, electronic energies; lowest routes found; machine-learned potential)

R = amino: NC(Cl)CCC[O-] → NC(Cl)C[CH-]CO

barrier, kcal/mol
CCC(Cl)CCC[O-] → CCC(Cl)C[CH-]CO: 37.5 ± 0.6
[O-]CCCC(Cl)B(O)O → OC[CH-]CC(Cl)B(O)O: 39.0 ± 0.7
O=C(O)C(Cl)CCC[O-] → O=C(O)C(Cl)C[CH-]CO: 39.2 ± 0.7
[O-]CCCCCl → OC[CH-]CCCl: 39.4 ± 0.4
C=CCC(Cl)CCC[O-] → C=CCC(Cl)C[CH-]CO: 40.1 ± 0.6
[O-]CCCC(Cl)Cl → OC[CH-]CC(Cl)Cl: 40.4 ± 0.5
[O-]CCCC(F)Cl → OC[CH-]CC(F)Cl: 40.5 ± 0.5
[O-]CCCC(Cl)Cc1ccccc1 → OC[CH-]CC(Cl)Cc1ccccc1: 40.6 ± 0.9
CC(C)C(Cl)CCC[O-] → CC(C)C(Cl)C[CH-]CO: 40.6 ± 0.7
CC(=O)OC(Cl)CCC[O-] → CC(=O)OC(Cl)C[CH-]CO: 40.9 ± 0.7
[O-]CCCC(Cl)C1CCC1 → OC[CH-]CC(Cl)C1CCC1: 41.0 ± 0.7
[O-]CCCC(Cl)C(F)F → OC[CH-]CC(Cl)C(F)F: 41.4 ± 0.6
COC(Cl)CCC[O-] → COC(Cl)C[CH-]CO: 41.9 ± 0.6
CC#CC(Cl)CCC[O-] → CC#CC(Cl)C[CH-]CO: 41.9 ± 0.7
CP(C)C(Cl)CCC[O-] → CP(C)C(Cl)C[CH-]CO: 42.0 ± 0.7
[O-]CCCC(Cl)c1ccc(F)cc1 → OC[CH-]CC(Cl)c1ccc(F)cc1: 42.1 ± 0.9
COc1ccc(C(Cl)CCC[O-])cc1 → COc1ccc(C(Cl)C[CH-]CO)cc1: 42.2 ± 1.0
C=CC(Cl)CCC[O-] → C=CC(Cl)C[CH-]CO: 42.2 ± 0.6
[O-]CCCC(Cl)C(F)(F)F → OC[CH-]CC(Cl)C(F)(F)F: 42.3 ± 0.7
CSC(Cl)CCC[O-] → CSC(Cl)C[CH-]CO: 42.4 ± 0.6
[O-]CCCC([SiH3])Cl → OC[CH-]CC([SiH3])Cl: 42.7 ± 0.5
CC(Cl)CCC[O-] → CC(Cl)C[CH-]CO: 42.8 ± 0.5
C=C(C)C(Cl)CCC[O-] → C=C(C)C(Cl)C[CH-]CO: 43.0 ± 0.7
[O-]CCCC(S)Cl → OC[CH-]CC(S)Cl: 43.4 ± 0.5
N#CC(Cl)CCC[O-] → N#CC(Cl)C[CH-]CO: 43.6 ± 0.6
N#CCC(Cl)CCC[O-] → N#CCC(Cl)C[CH-]CO: 43.9 ± 0.7
[O-]CCCC(Cl)c1ccco1 → OC[CH-]CC(Cl)c1ccco1: 44.2 ± 0.8
CS(=O)(=O)C(Cl)CCC[O-] → CS(=O)(=O)C(Cl)C[CH-]CO: 44.5 ± 0.7
[O-]CCCC(Cl)CF → OC[CH-]CC(Cl)CF: 44.5 ± 0.6
C[Si](C)(C)C(Cl)CCC[O-] → C[Si](C)(C)C(Cl)C[CH-]CO: 44.7 ± 0.8
COC(=O)C(Cl)CCC[O-] → COC(=O)C(Cl)C[CH-]CO: 44.7 ± 0.7
C#CCC(Cl)CCC[O-] → C#CCC(Cl)C[CH-]CO: 44.9 ± 0.7
CC(=O)CC(Cl)CCC[O-] → CC(=O)CC(Cl)C[CH-]CO: 44.9 ± 0.7
[O-]CCCC(Cl)c1ccc(Cl)cc1 → OC[CH-]CC(Cl)c1ccc(Cl)cc1: 45.4 ± 0.9
NC(Cl)CCC[O-] → NC(Cl)C[CH-]CO: 45.9 ± 0.5
CC(C)(C)C(Cl)CCC[O-] → CC(C)(C)C(Cl)C[CH-]CO: 46.0 ± 0.7
[O-]CCCC(Cl)Br → OC[CH-]CC(Cl)Br: 46.1 ± 0.5
Cc1ccc(C(Cl)CCC[O-])cc1 → Cc1ccc(C(Cl)C[CH-]CO)cc1: 46.2 ± 0.9
[O-]CCCC(Cl)c1ccncc1 → OC[CH-]CC(Cl)c1ccncc1: 46.8 ± 0.8
NCC(Cl)CCC[O-] → NCC(Cl)C[CH-]CO: 46.9 ± 0.6
COCC(Cl)CCC[O-] → COCC(Cl)C[CH-]CO: 47.8 ± 0.6
CS(=O)C(Cl)CCC[O-] → CS(=O)C(Cl)C[CH-]CO: 47.8 ± 0.6
[O-]CCCC(Cl)Oc1ccccc1 → OC[CH-]CC(Cl)Oc1ccccc1: 48.0 ± 0.9
Nc1ccc(C(Cl)CCC[O-])cc1 → Nc1ccc(C(Cl)C[CH-]CO)cc1: 48.7 ± 0.9
[O-]CCCC(Cl)CO → OC[CH-]CC(Cl)CO: 50.3 ± 0.6
CC(=O)C(Cl)CCC[O-] → CC(=O)C(Cl)C[CH-]CO: 50.3 ± 0.6
N#Cc1ccc(C(Cl)CCC[O-])cc1 → N#Cc1ccc(C(Cl)C[CH-]CO)cc1: 50.4 ± 1.0
[O-]CCCC(Cl)CCO → OC[CH-]CC(Cl)CCO: 52.9 ± 0.7